C#CC=C with 5 partners: lowest computed barriers found (gas phase, electronic energies; relative to the pair in contact; products in contact; closed-shell steps only; from a machine-learned potential)

| partner | products | barrier (kcal/mol) | reaction energy (kcal/mol) |
|---|---|---|---|
| methoxide | C#C[C-]=C.CO | 2.1 ± 0.2 | 0.1 ± 0.2 |
| cyanomethanide | CC#N.[C-]#CC=C | 5.0 ± 0.5 | -6.2 ± 0.5 |
| hydronium | C#CC(C)[OH2+] | 8.0 ± 0.2 | -6.5 ± 0.2 |
| fluoride | [CH-]=C(F)C=C | 12.8 ± 0.4 | 5.2 ± 0.3 |
| bromide | [CH-]=CC(=C)Br | 73.2 ± 0.3 | 50.5 ± 0.4 |